Calculated reaction energies (electronic energies, gas phase; reactants and products apart; closed-shell steps only; from a machine-learned potential)

reaction, reaction energy (kJ/mol)
CNC#CNN>>C=[NH+]/[C-]=C/NN  81 ± 2
CNC#CNN>>CN[C]/C=N\N  -27 ± 2
CNC#CNN>>C/N=C\[C]NN  18 ± 2
FC[C@@H]1CC[C@@H](Cl)C1>>Cl.FCC1CC=CC1  76 ± 2
FC[C@@H]1CC[C@@H](Cl)C1>>Cl.FCC1C=CCC1  77 ± 2
FC[C@@H]1CC[C@@H](Cl)C1>>C=C1CCC(Cl)C1.F  48 ± 2
FC[C@@H]1CC[C@@H](Cl)C1>>FC[C@@H]1CCC[C@H]1Cl  1 ± 2
FC[C@@H]1CC[C@@H](Cl)C1>>Cl[C@H]1C[C@H]2C[C@@H]1C2.F  92 ± 2
CP/C(C)=C/C(F)=N\SC>>CS/N=C(/F)[C@@H]1[C@H](C)P1C  -12 ± 3
CP/C(C)=C/C(F)=N\SC>>C=S.CP/C(C)=C/C(=N)F  73 ± 3
CP/C(C)=C/C(F)=N\SC>>C.CPC(C)=C=C(F)N=S  217 ± 9
SCCCC(S)CCl>>C=C(S)CCCS.Cl  73 ± 2
SCCCC(S)CCl>>S.SCC/C=C/CCl  89 ± 2
SCCCC(S)CCl>>S.SCCC/C=C/Cl  93 ± 2
SCCCC(S)CCl>>C=CCC(S)CCl.S  90 ± 2
SCCCC(S)CCl>>CCCS.S=CCCl  106 ± 2
SCCCC(S)CCl>>CCl.S=CCCCS  103 ± 2
CCC(C)(C(C)=N)C(N)=O>>CCC(C)(C(C)=N)C(=N)O  60 ± 3
CCC(C)(C(C)=N)C(N)=O>>C=C(N)C(C)(CC)C(N)=O  17 ± 3
CCC(C)(C(C)=N)C(N)=O>>CCC(C)C(C)=N.N=C=O  73 ± 3
CCC(C)(C(C)=N)C(N)=O>>C.CCC(C)(C#N)C(N)=O  13 ± 3
C1OOO1.N#CC12C=C1N2>>N#CC1=[NH+]C(OCO[O-])=C1  -387 ± 9
C1OOO1.N#CC12C=C1N2>>C=O.N#CC1=[NH+]C(O[O-])=C1  -378 ± 3